Loss of methane, calculated reaction energy (electronic energies, gas phase; products apart, ions in contact; closed-shell steps only; from a machine-learned potential, ±0.6 kcal/mol)

reaction energy in kcal/mol
- CCC1=C(S)[SiH]1C → C.C=C1C(=S)[SiH]1C: 32
- CC1=C(O)C(C)(O)CO1 → C.CC1=C(O)C(=O)CO1: 0
- CC(=N)CC(C)S → C.CC(=N)CC=S: 22
- CSC(C)(O)/C(N)=C/O → C.CSC(=O)/C(N)=C/O: 0
- C=C(CNC)C(C)[SiH3] → C.C=C1CN[SiH2]C1C: -22
- C[SiH2]C(NCCl)=C(C)C → C.C=C(C)C(=[SiH2])NCCl: 46
- COC(C)(O)OCF → C.COC(=O)OCF: -6
- COC/[O+]=C/CCCl → C.O=C/[O+]=C/CCCl: 9
- CC(O)/N=C1/CN1 → C.O/C=N/C1=NC1: 10
- CC(O)(O)/C(F)=C(\O)CO → C.O=C(CO)C(F)=C(O)O: -1
- COCCCC(C)NO → C.COCCC/C=N/O: 7
- CC(C)=NC[C@@H](C)[C@@H](C)S → C.CC(C)=N/C=C/C(C)S: 18
- CC[C@@H](C)[C@H](O)B(C)C → C.CC[C@@H](C)[C@@H]1OB1C: 0